Isomers, calculated energies in kcal/mol (electronic energies, gas phase; best shapes found; machine-learned potential, ±0.8 kcal/mol)

| isomer | energy |
|---|---|
| CC(C)NC(C#N)C(=O)O | 0.0 |
| CC(C)NC(C#N)=C(O)O | 8.3 |
| CC(C)N1C(C#N)C1(O)O | 28.4 |

| isomer | energy |
|---|---|
| C/C=N/[C@@H]1CS[C@@H]1C(C)(F)F | 0.0 |
| C=CN(CC)C(=S)C(C)(F)F | 0.1 |
| CC/N=C(\C1CS1)C(C)(F)F | 4.4 |
| CCN1[C@@H]2CS[C@@]21C(C)(F)F | 18.9 |
| CC[NH+]1[C-]2CSC21C(C)(F)F | 66.0 |